Lowest calculated barriers found (gas phase, no zero-point energy; reactants and products apart; closed-shell steps only)

Reactions of C/C=N/NC=N.CNC(F)N=S
* C/C=N/N=C\NSNC(F)NC, ΔE -39.7 ± 2.2 kcal/mol   Ea = 13.2 ± 2.2 kcal/mol  (addition)
* CCN(NC=N)S/N=C(/F)NC, ΔE -33.8 ± 2.2 kcal/mol   Ea = 17.2 ± 2.2 kcal/mol  (addition)
Reactions of O=C(O)C[C@@H]1N[C@H]1O
* NC(C=O)CC(=O)O, ΔE -18.4 ± 0.6 kcal/mol   Ea = 43.4 ± 0.6 kcal/mol
* O=C(O)C[CH-]/[NH+]=C\O, ΔE 21.5 ± 0.6 kcal/mol   Ea = 51.0 ± 0.6 kcal/mol  (ring opening)
Reactions of CSC(CC(C)=O)C(C)C
* CC(=O)CC=C(C)C.CS, ΔE 21.1 ± 0.7 kcal/mol   Ea = 67.8 ± 0.7 kcal/mol  (loss of methanethiol)
* C=S.CC(=O)CCC(C)C, ΔE 26.3 ± 0.7 kcal/mol   Ea = 72.0 ± 2.1 kcal/mol
* C.CSC(C=C=O)C(C)C, ΔE 26.1 ± 0.7 kcal/mol   Ea = 89.9 ± 0.7 kcal/mol  (loss of methane)
Reactions of C=N/C=C\SC.ONCN1CN1
* CSC/C=N\CC1NN1CNO, ΔE -26.6 ± 0.8 kcal/mol   Ea = 61.5 ± 0.8 kcal/mol  (addition)